Easiest reactions found, calculated (gas phase, no zero-point energy; reactants and products apart; closed-shell steps only; machine-learned potential)

reaction, barrier, reaction energy (kcal/mol)
C=C1C(=S)C1N.FC1BCOC1>>N[C@@H]1C(S)=C1CB1COC[C@@H]1F,8.4 ± 0.9,-35.7 ± 0.8
C=C1C(=S)C1N.FC1BCOC1>>N[C@@H]1C(S)=C1C[C@@H]1OCB[C@H]1F,54.7 ± 0.8,-27.4 ± 0.8
C=C1C(=S)C1N.FC1BCOC1>>C[C@@]1([C@H]2B[C@H](F)CO2)C(=S)[C@H]1N,59.3 ± 2.2,-36.3 ± 0.8
C[C@@]1(Cl)CS[C@H](Br)[Si@@H]1O>>C[C@@H]1CS[C@H](Br)[Si@]1(O)Cl,46.7 ± 0.6,-38.1 ± 0.6
C[C@@]1(Cl)CS[C@H](Br)[Si@@H]1O>>C=C1CS[C@H](Br)[Si@@H]1O.Cl,48.8 ± 0.6,18.9 ± 0.6
C[C@@]1(Cl)CS[C@H](Br)[Si@@H]1O>>CC1=CS[C@H](Br)[Si@@H]1O.Cl,50.9 ± 0.6,14.1 ± 0.6
C[C@@]1(Cl)CS[C@H](Br)[Si@@H]1O>>CC(Cl)C[S+]1C(Br)[SiH]1[O-],74.6 ± 0.6,37.5 ± 0.6
C[C@@]1(Cl)CS[C@H](Br)[Si@@H]1O>>CC(Cl)(CSCBr)[SiH]=O,80.3 ± 0.6,50.9 ± 0.6
CC(C#CO)C(=O)/C=C/CO>>C[C@@H]1C(=C=O)[C@]1(O)/C=C/CO,33.0 ± 0.5,-1.6 ± 0.4
CC(C#CO)C(=O)/C=C/CO>>C[C@@H]1C(=C=O)[C@@]1(O)/C=C/CO,35.0 ± 0.4,-1.6 ± 0.4
CC(C#CO)C(=O)/C=C/CO>>CC(C=C=O)C(=O)/C=C/CO,62.6 ± 0.4,-29.0 ± 0.5
CC(C#CO)C(=O)/C=C/CO>>CC(C#CO)/C(O)=C/C=C/O,64.2 ± 0.5,3.4 ± 0.4
CC(=N)[C@@H]1[SiH2]CS[SiH2][C@@H]1C>>C[C@@H]1N[SiH2][C@H](C)[C@H]1[Si@@H]1CS1,59.4 ± 0.7,-5.3 ± 0.7
CC(=N)[C@@H]1[SiH2]CS[SiH2][C@@H]1C>>C[SiH2][C@@H](C(C)=N)[C@@H](C)[SiH]=S,77.4 ± 2.1,8.6 ± 0.7
CC(=N)[C@@H]1[SiH2]CS[SiH2][C@@H]1C>>CC(=N)[C@H]([SiH2]C=S)[C@@H](C)[SiH3],82.3 ± 0.7,46.6 ± 0.7
CC(=N)[C@@H]1[SiH2]CS[SiH2][C@@H]1C>>CC#N.CC1C[SiH2]CS[SiH2]1,99.5 ± 0.7,6.0 ± 0.7
CC(=N)[C@@H]1[SiH2]CS[SiH2][C@@H]1C>>C.C[C@H]1[SiH2]SC[SiH2][C@H]1C#N,103.9 ± 0.7,4.0 ± 0.7
CC(=N)[C@@H]1[SiH2]CS[SiH2][C@@H]1C>>C=C=N.CC1C[SiH2]CS[SiH2]1,106.8 ± 0.7,33.9 ± 0.7
CC[C@@](C)(O[C@@H](C)O)[C@@H](C)N>>CC=O.CC[C@@](C)(O)[C@@H](C)N,44.2 ± 0.8,10.9 ± 0.8
OCB1CCOC1>>C=C.OCB1CO1,37.8 ± 0.5,17.0 ± 0.5
OCB1CCOC1>>C=COCBCO,42.7 ± 0.5,22.3 ± 0.5
OCB1CCOC1>>COCCB1CO1,44.0 ± 0.5,-4.2 ± 0.5
OCB1CCOC1>>OC[B-]1=CC[OH+]C1,57.9 ± 0.5,48.4 ± 0.5
CC(C=C=N)CO>>C/C=C/C=N.C=O,50.7 ± 0.5,10.5 ± 0.5
CC(C=C=N)CO>>CC1COC(=N)C1,56.3 ± 0.5,-30.5 ± 0.5
CC(C=C=N)CO>>C[C@@H]1[C@H](O)[C@@H]1[C]N,66.1 ± 2.1,31.0 ± 0.5
CC(C=C=N)CO>>CC(CO)CC#N,66.9 ± 0.5,-27.5 ± 0.5
CC(C=C=N)CO>>C=C(C)C=C=N.O,72.4 ± 0.5,7.0 ± 0.5
CC(C=C=N)CO>>C=O.CC1C=C1N,77.9 ± 0.5,45.7 ± 0.5
CC1=CNCNO1>>C=N.CC(=O)C=N,30.2 ± 0.5,-15.4 ± 0.5
CC1=CNCNO1>>C=NOC(C)C=N,62.7 ± 0.5,4.8 ± 0.5
C=C1C=C(CCl)C(O)P1>>C=C1P[C@@H](O)C(=C)[C@H]1Cl,47.3 ± 2.1,7.5 ± 0.6
C=C1C=C(CCl)C(O)P1>>C=C1C=C(CCl)C=P1.O,50.5 ± 0.6,1.7 ± 0.6
C=C1C=C(CCl)C(O)P1>>O/C=C(/C=C1/CP1)CCl,53.9 ± 0.7,23.0 ± 0.6
C=C1C=C(CCl)C(O)P1>>CC(=P)/C=C(\C=O)CCl,56.3 ± 0.6,9.8 ± 0.6
C=C1C=C(CCl)C(O)P1>>C=C(P)/C=C(\C=O)CCl,59.0 ± 2.1,13.3 ± 0.6
C=C1C=C(CCl)C(O)P1>>CC1=C/C(=C/Cl)C(O)P1,87.9 ± 0.7,-0.9 ± 0.6
C=C1C=C(CCl)C(O)P1>>C=C(/C=C/CCl)PC=O,90.5 ± 0.7,14.0 ± 0.6
C=C1CNC[C@@](C)(F)[C@@H]1C>>C=C(C)[C@@H](C)[C@](C)(F)C=N,62.4 ± 0.7,11.2 ± 0.7
C=C(O)C[SiH](C)N>>C=C(C)O.C[SiH]=N,46.9 ± 0.5,51.0 ± 0.5
C=C(O)C[SiH](C)N>>CC(=O)C[SiH](C)N,54.5 ± 0.5,-13.7 ± 0.5
C=C(O)C[SiH](C)N>>C=C(C)O[SiH](C)N,78.0 ± 0.5,-25.5 ± 0.5
C=C(O)C[SiH](C)N>>C=C=C[SiH](C)N.O,79.2 ± 0.5,27.1 ± 0.5
C=C(O)C[SiH](C)N>>C=C=O.C[SiH](C)N,85.3 ± 0.5,16.6 ± 0.5
C=C(O)C[SiH](C)N>>C[Si@@H]1C[C@H](O)CN1,93.7 ± 0.5,-0.5 ± 0.5
C[C@]1(C#N)[C@@H]2[C@H](SCl)[C@@H]21>>C/C(C#N)=C\C=C\SCl,58.6 ± 2.2,-31.8 ± 0.6
C[C@]1(C#N)[C@@H]2[C@H](SCl)[C@@H]21>>C[C@@]1(C#N)[C@H](C=S)[C@@H]1Cl,63.4 ± 2.1,-20.7 ± 0.7
C[C@]1(C#N)[C@@H]2[C@H](SCl)[C@@H]21>>C[C@]1(C#N)[C@@H]2C(=S)[C@@H]21.Cl,66.7 ± 2.1,9.9 ± 0.6
C[C@]1(C#N)[C@@H]2[C@H](SCl)[C@@H]21>>CC(=C=N)C1C=C1SCl,77.6 ± 0.7,29.3 ± 0.6